Computed reactions, easiest found (electronic energies, gas phase; reactants and products apart; ±0.7 kcal/mol)

Reactant: C[C@H]1O[C@H](O)[C@H]2CO[C@@]12Br
Product: C[C@@H](O)[C@]1(Br)OC[C@@H]1C=O
Barrier: 47.1 kcal/mol
Reaction energy: 8.5 kcal/mol

Reactant: C[C@H]1O[C@H](O)[C@H]2CO[C@@]12Br
Product: C=C[C@@H](O)O[C@H](C)C(=O)Br
Barrier: 56.3 kcal/mol
Reaction energy: -2.6 kcal/mol

Reactant: C[C@H]1O[C@H](O)[C@H]2CO[C@@]12Br
Product: C=C[C@]1(Br)OC[C@@H]1C(O)O
Barrier: 73.4 kcal/mol
Reaction energy: 13.1 kcal/mol

Reactant: C[C@H]1O[C@H](O)[C@H]2CO[C@@]12Br
Product: C[C@H]1O[C@H](O)[C@@H](CBr)C1=O
Barrier: 74.6 kcal/mol
Reaction energy: -18.6 kcal/mol

Reactant: C[C@H]1O[C@H](O)[C@H]2CO[C@@]12Br
Product: C[C@H]1OC=C2CO[C@]21Br.O
Barrier: 75.6 kcal/mol
Reaction energy: 39.8 kcal/mol

Reactant: C[C@H]1O[C@H](O)[C@H]2CO[C@@]12Br
Product: C[C@]12OC[C@H]([C@@H](O)O1)[C@H]2Br
Barrier: 84.5 kcal/mol
Reaction energy: -16.4 kcal/mol

Reactant: C[C@H]1O[C@H](O)[C@H]2CO[C@@]12Br
Product: C[C@@H](OC=O)[C@@]1(Br)CCO1
Barrier: 84.9 kcal/mol
Reaction energy: -2.0 kcal/mol

* * *

Reactant: C#CC(C)SC.N=C1CO1
Product: CSC(C)=C=CNC1CO1
Barrier: 44.2 kcal/mol
Reaction energy: -21.4 kcal/mol

Reactant: C#CC(C)SC.N=C1CO1
Product: C=C(/N=C1\CO1)C(C)SC
Barrier: 76.5 kcal/mol
Reaction energy: -34.1 kcal/mol